Lowest calculated barriers found (gas phase, no zero-point energy; relative to the pair in contact; products in contact; machine-learned potential, ±0.5 kcal/mol)

reactant: C=O.[OH2+]CCCCl
product: OC[OH+]CCCCl
barrier: 23.1 kcal/mol
reaction energy: -0.3 kcal/mol

---

reactant: [N-]=[N+]=N.[N-]=[N+]=NC[S-]
product: N#N.[N-]=[N+]=NCS[NH-]
barrier: 40.9 kcal/mol
reaction energy: -13.7 kcal/mol